Calculated start, saddle point and product (gas phase, no zero-point energy; machine-learned potential, ±0.5 kcal/mol)

COS[C@H]1C[C@@H]1C → C=O.CCCC=S (loss of formaldehyde)

Reactant (Å):
C 1.51 -0.72 2.11
O 2.33 -0.36 1.00
S 1.82 -0.96 -0.45
C 0.54 0.15 -0.91
C -0.49 -0.44 -1.85
C -0.89 -0.05 -0.47
C -1.75 1.17 -0.26
H 0.53 -0.25 2.03
H 2.02 -0.35 2.99
H 1.40 -1.80 2.17
H 0.85 1.16 -1.12
H -0.81 0.18 -2.68
H -0.41 -1.50 -2.08
H -1.05 -0.87 0.21
H -1.48 1.95 -0.97
H -1.62 1.57 0.75
H -2.80 0.94 -0.40

Transition state (Å), 60.1 kcal/mol above it:
C 1.28 -0.44 1.62
O 2.44 -0.54 1.00
S 2.18 -0.92 -1.02
C 0.92 0.04 -1.40
C -0.51 -0.45 -1.58
C -0.85 -0.28 -0.15
C -1.52 0.97 0.31
H 0.41 -0.23 0.80
H 1.19 0.45 2.25
H 0.92 -1.35 2.10
H 1.03 1.12 -1.35
H -1.07 0.21 -2.24
H -0.54 -1.47 -1.93
H -1.07 -1.19 0.40
H -1.08 1.85 -0.17
H -1.46 1.10 1.39
H -2.58 0.94 0.03

Product (Å), at -5.3 kcal/mol:
C 2.77 0.12 1.41
O 3.56 0.71 2.10
S 1.71 -1.25 -1.71
C 0.42 -0.31 -1.51
C -0.97 -0.79 -1.22
C -1.40 -0.45 0.21
C -1.48 1.05 0.50
H -0.71 -0.93 0.91
H 1.83 0.58 1.08
H 2.94 -0.92 1.07
H 0.54 0.77 -1.56
H -1.65 -0.30 -1.92
H -1.01 -1.86 -1.38
H -2.38 -0.90 0.38
H -0.50 1.53 0.41
H -1.85 1.23 1.50
H -2.15 1.54 -0.20

Bond lengths, start to saddle to product (Å; atoms in order): C1–H8 1.09, 1.22, 3.67; O2–S3 1.65, 2.08, 4.67; C4–C6 1.51, 2.19, 2.51; C6–H8 2.89, 1.58, 1.09


OCS/C(O)=C/Cl → C=O.OC(=S)CCl (loss of formaldehyde)

Reactant (Å):
O -2.20 -0.54 0.05
C -1.68 0.66 0.53
S -0.17 0.47 1.52
C 0.94 0.15 0.20
O 1.13 1.17 -0.66
C 1.53 -1.05 0.10
Cl 2.70 -1.33 -1.15
H -1.55 -0.96 -0.51
H -2.42 1.09 1.20
H -1.46 1.37 -0.27
H 1.75 0.88 -1.33
H 1.35 -1.86 0.78

Transition state (Å), 28.9 kcal/mol above it:
O -1.62 -0.72 -0.28
C -1.87 0.33 0.40
S -0.08 1.03 1.50
C 0.95 0.49 0.28
O 1.56 1.36 -0.51
C 0.91 -0.89 -0.03
Cl 1.89 -1.42 -1.39
H -0.38 -0.91 -0.32
H -2.46 0.22 1.31
H -2.00 1.28 -0.13
H 2.08 0.86 -1.17
H 0.95 -1.57 0.80

Product (Å), at +4.1 kcal/mol:
O -1.75 -0.40 -0.71
C -2.20 0.64 -0.29
S 0.45 0.94 2.05
C 0.90 0.39 0.59
O 1.02 1.18 -0.46
C 1.13 -1.09 0.37
Cl 2.05 -1.44 -1.13
H 0.16 -1.57 0.26
H -3.17 0.68 0.21
H -1.65 1.59 -0.40
H 1.32 0.66 -1.22
H 1.67 -1.51 1.20

Changing bonds at start, saddle and product (Å; atoms numbered as listed): O1–H8 0.96, 1.25, 2.44; C2–S3 1.82, 2.22, 3.54; C6–H8 3.14, 1.32, 1.09